Isomers by computed energy, kJ/mol (gas phase, no zero-point energy; best shapes found; machine-learned potential)

CSCC1(O)CC=CCC1=O  0
CSCC(=O)C1(O)CC=CC1  20 ± 3
CSCC(=O)C1(O)C=CCC1  25 ± 3
CSCC(=O)C1=CCC(C)O1  37 ± 3
C=CCCC(=O)C(=O)CSC  65 ± 3

C=N[C@@H]1C=N[C@H](CC)C1  0
CC[C@@H]1C[C@@H]2C=NCN12  36 ± 3
C=N/C=C1/CC(CC)N1  77 ± 3
C=NCC1=NC(CC)C1  85 ± 3
CC[C@@H]1C[C@@H]2[C]NCN12  169 ± 3
CCC1CC2=C[N-]C[NH+]21  201 ± 3

CC(S)N(C)C=O  0
CNC(C)SC=O  35 ± 2
C[C@@H]1S[C@@H](O)N1C  87 ± 2
CC([S-])/[N+](C)=C/O  146 ± 2

OCC1=NN1  0
C1OC12NN2  27 ± 2
[NH-]/[NH+]=C1\CO1  124 ± 2

CC(C)CC(=O)C(=O)C[N+](=O)[O-]  0
CC(C)CC(=O)C(=O)/C=[N+](/[O-])O  16 ± 4
C=[N+]([O-])OC(=O)C(=O)CC(C)C  54 ± 4
CC(C)/C=C1\O[N+]([O-])(O)CC1=O  182 ± 4

F[C@@H]1CP2C[C@H]1CS2  0
FP1CC=CCSC1  45 ± 2
C=P1(F)CC=CCS1  81 ± 2
FCP1CC=CCS1  113 ± 2
C=CCCS/P=C\F  207 ± 2
F/C=P/C/C=C\CS  256 ± 2